Computed barriers and reaction energies (gas phase, no zero-point energy; products apart; closed-shell steps only)

reactant: CCC(N)[N:1]([O:2][CH3:3])[O:4]OC
product: CCC(N)[N:1]=[O:2].CO[O:4][CH3:3]
bonds: broken N1-O4, O2-C3; formed C3-O4
barrier: 76.1 ± 0.8 kcal/mol
reaction energy: -1.9 ± 0.7 kcal/mol

reactant: S=C(Cl)[C:1]#CNC1=[CH:2][CH2:3]1
product: S=C(Cl)[C:1]1=[CH:2]C(=[CH2:3])N[C]1
bonds: broken C2-C3; formed C1-C2
barrier: 40.5 ± 0.7 kcal/mol
reaction energy: -43.0 ± 0.7 kcal/mol

reactant: S=C(Cl)[C:1]#CNC1=C[CH2:2]1
product: S=C(Cl)/[CH:1]=[C-]/[NH+]=C1C=[CH:2]1
bonds: broken C2-H3; formed C1-H3
barrier: 53.8 ± 0.6 kcal/mol
reaction energy: 26.4 ± 0.7 kcal/mol

reactant: S=C(Cl)C#C[NH:1][C:2]1=[CH:3]C1
product: S=C(Cl)C#C[N:1]1[C@@H:2]2C[C@H:3]12
bonds: broken N1-H4; formed N1-C3, C2-H4
barrier: 68.9 ± 0.7 kcal/mol
reaction energy: 11.7 ± 0.6 kcal/mol

reactant: S=C(Cl)C#C[NH:1][C:2]1=C[CH2:3]1
product: S=C(Cl)C#C[N:1]=[C:2]=C[CH3:3]
bonds: broken N1-H4, C2-C3; formed C3-H4
barrier: 69.4 ± 0.6 kcal/mol
reaction energy: -23.9 ± 0.6 kcal/mol

reactant: CN(C)C[C@H:1]1CC[C@H:2]1[NH2:3]
product: CN(C)C[CH2:1]CC[CH:2]=[NH:3]
bonds: broken C1-C2, N3-H4; formed C1-H4
barrier: 87.2 ± 0.6 kcal/mol
reaction energy: -8.8 ± 0.6 kcal/mol

reactant: CC=[C:1]=C=[C:2](N)[S:3][CH2:4]C
product: C/C=[CH:1]/C#[C:2]N.C[CH:4]=[S:3]
bonds: broken C2-S3, C4-H5; formed C1-H5
barrier: 41.5 ± 0.6 kcal/mol
reaction energy: 20.4 ± 0.6 kcal/mol

reactant: CC=C=[C:1]=C(N)[S:2][CH2:3]C
product: CC=C=[C:1](C(N)=[S:2])[CH2:3]C
bonds: broken S2-C3; formed C1-C3
barrier: 57.7 ± 2.1 kcal/mol
reaction energy: -26.6 ± 0.6 kcal/mol

reactant: CC=C=C=[C:1]([NH2:2])[S:3]CC
product: CC=C=C=[C:1]=[NH:2].CC[SH:3]
bonds: broken C1-S3, N2-H4; formed S3-H4
barrier: 66.2 ± 0.6 kcal/mol
reaction energy: 29.1 ± 0.7 kcal/mol

reactant: CCS[C:2](N)=C=C=C[CH3:1]
product: CCS[CH:2](N)C#CC=[CH2:1]
bonds: broken C1-H3; formed C2-H3
barrier: 66.3 ± 0.6 kcal/mol
reaction energy: 1.2 ± 0.6 kcal/mol

reactant: C[CH:1]=C=C=C(N)[S:2][CH2:3]C
product: C[CH:1](C#CC(N)=[S:2])[CH2:3]C
bonds: broken S2-C3; formed C1-C3
barrier: 71.1 ± 2.2 kcal/mol
reaction energy: -22.1 ± 0.6 kcal/mol